Isomers, calculated energies in eV (gas phase, no zero-point energy; best shapes found; from a machine-learned potential, ±0.019 eV)

N[C]CC(=O)F  0.00
C=C([O-])C(=[NH2+])F  0.09
NC1(F)CC1=O  0.32